Calculated reactions (electronic energies, gas phase; relative to separate molecules; machine-learned potential)

Start: C=C(O)N(C)O.C=CC(=C)Br
* C/C(Br)=C\CC/C(O)=[N+](\C)[O-], barrier 16 ± 1 kcal/mol  (addition)
* C=C(Br)CCCC(=O)N(C)O, barrier 21 ± 1 kcal/mol  (addition)
* CN(O)C1(O)CC=C(Br)CC1, barrier 24 ± 1 kcal/mol  ([4+2] cycloaddition)
* C=C(Br)C(C)CC(=O)N(C)O, barrier 24 ± 1 kcal/mol  (addition)
* C=CC(C)(Br)CC(=O)N(C)O, barrier 24 ± 1 kcal/mol  (addition)
* C=C(Br)C(C)OC(=C)N(C)O, barrier 51 ± 1 kcal/mol  (addition)

Start: O=COC(O)Cl
* O=CCl.O=CO, barrier 20 ± 1 kcal/mol  (loss of formic acid)
* Cl.O=COC=O, barrier 32 ± 1 kcal/mol  (loss of hydrogen chloride)

Start: C=C1CC2=C1NSC2
* C=C1CC2(CS2)C1=N, barrier 36 ± 2 kcal/mol  ([1,3] shift of a group)
* C=C=C1NSCC1=C, barrier 38 ± 1 kcal/mol  (ring opening)
* C[C@]12C[C@]13CSN=C32, barrier 63 ± 1 kcal/mol
* CC1=CC2=C1NSC2, barrier 86 ± 1 kcal/mol  ([1,3] hydrogen shift)